Calculated reactions, lowest barriers found (gas phase, no zero-point energy; products apart; from a machine-learned potential, ±3 kJ/mol)

From NS(=O)(=O)CCc1ccccc1

| product | barrier (kJ/mol) | reaction energy (kJ/mol) |
|---|---|---|
| N=S(=O)(O)CCc1ccccc1 | 206 | 96 |
| CCc1ccccc1.N=S(=O)=O | 379 | 161 |


From CNC1=C(SN)C(C)C=C1

| product | barrier (kJ/mol) | reaction energy (kJ/mol) |
|---|---|---|
| CNC1=CCC(C)=C1SN | 119 | -12 |
| C/N=C1\C=CC(C)C1=S.N | 127 | 30 |
| CNC1=CC=C(C)C1SN | 141 | -2 |
| CNC1=CC(C)C=C1SN | 178 | 0 |
| CNC1=CC=CC1(C)SN | 219 | -6 |
| CNC1=C[C@H](N)[C@@H](C)C1=S | 219 | -63 |


From CC1=C(N=C=NO)C=CC1

| product | barrier (kJ/mol) | reaction energy (kJ/mol) |
|---|---|---|
| C=C1CC=C/C1=N/C=N/O | 121 | -37 |
| CC1=CCC=C1N=C=NO | 125 | -4 |
| CC1C=CC=C1N=C=NO | 126 | 3 |
| C[C@H]1CC=C[C@@]12N=C2N=O | 236 | 151 |
| C=C1CCC=C1N=C=NO | 320 | 9 |